Calculated reaction energies (gas phase, electronic energies; relative to the pair in contact; products in contact; ±0.03 eV)

reactant: [F-:3].c1cc(C[CH2:1][Cl:2])ccn1
product: [Cl-:2].c1cc(C[CH2:1][F:3])ccn1
bonds: broken C1-Cl2; formed C1-F3
reaction energy: -0.98 eV

reactant: Cl[CH2:2][CH2:1]c1ccncc1.[F-:3]
product: C1=CC(=[CH2:1])C=C[N-]1.Cl[CH2:2][F:3]
bonds: broken C1-C2; formed C2-F3
reaction energy: 1.37 eV

reactant: Cl[CH2:2][CH2:1]c1ccncc1.[F-:3]
product: Cl[CH2-:2].c1cc([CH2:1][F:3])ccn1
bonds: broken C1-C2; formed C1-F3
reaction energy: 2.34 eV